Easiest reactions found, calculated (gas phase, no zero-point energy; relative to separate molecules; products apart, ions in contact; closed-shell steps only; machine-learned potential)

C#CN(OC(C)(Cl)NC)SC
* C#CN(O/C(C)=[NH+]\C)SC.[Cl-], ΔE 4 ± 3 kJ/mol, Ea = 62 ± 3 kJ/mol  (dissociation)
* C#CN(O/C(C)=N/C)SC.Cl, ΔE 56 ± 3 kJ/mol, Ea = 63 ± 3 kJ/mol  (loss of hydrogen chloride)
* CNC(C)=O.CSN=C=CCl, ΔE -226 ± 3 kJ/mol, Ea = 66 ± 3 kJ/mol
* C=C=NOC(C)(Cl)NC.C=S, ΔE 13 ± 3 kJ/mol, Ea = 159 ± 3 kJ/mol

---

C=N[C@@H](C(=C)C)[C@]1(O)CO1
* C=NC(C(=C)C)C(=O)CO, ΔE -73 ± 3 kJ/mol, Ea = 170 ± 3 kJ/mol
* C=N/C=C(\C)CCC(=O)O, ΔE -181 ± 3 kJ/mol, Ea = 199 ± 3 kJ/mol
* C=NC=C(C)C.O=C1CO1, ΔE 46 ± 3 kJ/mol, Ea = 205 ± 3 kJ/mol
* C=N[C@@H](C(=C)C)[C@@H](O)C=O, ΔE -60 ± 3 kJ/mol, Ea = 218 ± 3 kJ/mol
* C[C@]12CCN1[C@@H]2[C@]1(O)CO1, ΔE 55 ± 3 kJ/mol, Ea = 248 ± 3 kJ/mol
* C=C1CCN[C@@H]1[C@]1(O)CO1, ΔE -56 ± 3 kJ/mol, Ea = 263 ± 3 kJ/mol
* C#CC.C/N=C/C1(O)CO1, ΔE 139 ± 3 kJ/mol, Ea = 295 ± 3 kJ/mol

---

CCC(C)/C(C)=C/O
* CC[C@@H](C)[C@@H](C)C=O, ΔE -26 ± 1 kJ/mol, Ea = 280 ± 1 kJ/mol  ([1,3] hydrogen shift)
* CC[C@@H](C)[C@H](C)C=O, ΔE -28 ± 1 kJ/mol, Ea = 288 ± 1 kJ/mol  ([1,3] hydrogen shift)
* C[C@@H]1[C@H](C)[C@@]1(C)CO, ΔE 44 ± 1 kJ/mol, Ea = 340 ± 9 kJ/mol

---

C1=C(C2=NC2)N1.C=C1CNN1O
* C[C@@]1([C@H]2N=C2C2=NC2)CNN1O, ΔE -254 ± 4 kJ/mol, Ea = 51 ± 4 kJ/mol  (addition)
* N=C(C1=NC1)[C@@H]1C[C@]12CNN2O, ΔE -318 ± 4 kJ/mol, Ea = 60 ± 4 kJ/mol